Loss of methanethiol: 6 computed examples (electronic energies, gas phase; reactants and products apart; closed-shell steps only; from a machine-learned potential)

(barrier, reaction energy; eV)
CS[C@@H]1NO[C@@H](N)O1 | CS.NC1OC=NO1 | 2.12 ± 0.02 | +0.28 ± 0.02
CS[C@@](C)(O)[C@@](C)(N)Br | C=C(O)C(C)(N)Br.CS | 2.86 ± 0.03 | +0.98 ± 0.03
CPC(C)C.CSC(N)F | CPC(C)C.CS.N=CF | 3.27 ± 0.03 | +0.76 ± 0.03
CC(S)(Cl)CS | CC(=S)Cl.CS | 3.50 ± 0.09 | +0.87 ± 0.02
CN[SiH](O)CCC(=N)CS | CN1C(=N)CC[SiH]1O.CS | 3.57 ± 0.03 | -0.10 ± 0.03
C=CNC(C)(NC)SC | C=C/N=C(/C)NC.CS | 1.31 ± 0.03 | +0.47 ± 0.03